Calculated relative energies of isomers, kcal/mol (electronic energies, gas phase; best shapes found; ±0.5 kcal/mol)

O=CC1CCP1 < CC(C=O)C=P < PC1CC=CO1 < O=C[C@H]1C[C@@H]1P < C=C(P)/C=C\O < O/C=C/CC=P
0, 6, 7, 9, 11, 14